Computed activation energies (electronic energies, gas phase; from a machine-learned potential)

From CN(O)C1=NCC1=O
  C=NC(=C=O)N(C)O   barrier 143 ± 2 kJ/mol  (ring opening)
  C=C=O.CN(O)C#N   barrier 207 ± 9 kJ/mol  (retro-[2+2] cycloaddition)
  C=NC1=NCC1=O.O   barrier 264 ± 2 kJ/mol  (loss of water)